Computed reactant, transition state and product (electronic energies, gas phase; from a machine-learned potential, ±0.9 kcal/mol)

N#CCCC(=S)OCC(F)(F)F → C=C=NSC(=C)OCC(F)(F)F ([3,3] sigmatropic shift)

Start (Å)
C 1.58 -1.13 0.29
C 0.10 -1.19 0.06
S -0.85 -2.44 0.46
O -0.31 -0.06 -0.53
C -1.69 0.07 -0.81
C 2.01 0.16 1.00
C 1.36 0.31 2.30
N 0.82 0.40 3.32
C -1.87 1.43 -1.44
F -1.51 2.41 -0.61
F -3.16 1.60 -1.75
F -1.16 1.55 -2.56
H 1.88 -2.00 0.85
H 2.07 -1.15 -0.69
H -2.28 0.00 0.10
H -2.02 -0.70 -1.51
H 1.76 1.03 0.40
H 3.09 0.16 1.15

Saddle point (Å), 60.1 kcal/mol above the start
C 1.64 -0.97 -0.22
C 0.28 -0.86 -0.10
S -0.55 -1.77 1.06
O -0.29 0.22 -0.72
C -1.69 0.27 -0.77
C 2.26 0.21 1.96
C 1.14 -0.29 2.50
N 0.10 -0.83 2.74
C -2.05 1.22 -1.89
F -1.58 2.44 -1.68
F -3.39 1.31 -1.97
F -1.60 0.80 -3.07
H 2.13 -1.84 0.19
H 2.19 -0.31 -0.87
H -2.12 0.63 0.16
H -2.12 -0.71 -1.01
H 2.27 1.24 1.63
H 3.20 -0.30 2.12

Product (Å), +51.9 kcal/mol from the start
C 1.50 -2.06 -0.76
C 0.48 -1.40 -0.23
S -0.35 -2.00 1.20
O 0.06 -0.23 -0.80
C -1.30 0.10 -0.71
C 1.38 1.26 2.02
C 0.60 0.21 2.16
N -0.16 -0.73 2.35
C -1.47 1.43 -1.41
F -0.73 2.38 -0.84
F -2.75 1.80 -1.35
F -1.12 1.36 -2.69
H 1.92 -2.91 -0.24
H 1.93 -1.74 -1.70
H -1.63 0.22 0.32
H -1.93 -0.63 -1.21
H 1.00 2.15 1.56
H 2.40 1.21 2.36

Changing bonds at start, saddle and product (Å; atoms numbered as listed): C1-C6 1.53, 2.56, 4.33; S3-N8 4.37, 2.03, 1.72